Lowest calculated barriers found (electronic energies, gas phase; relative to separate molecules; products apart, ions in contact; closed-shell steps only)

{
  "reactant": "C/C(N)=C(\\C)Cl.N#CC1=CNS1",
  "reactions_kcal_mol": [
    {
      "product": "C=C(N)[C@@](C)(Cl)[C@H]1NS[C@@H]1C#N",
      "barrier": 24,
      "reaction_energy": -19,
      "error": 1,
      "type": "addition"
    },
    {
      "product": "CC(=N)C(C)(Cl)C(=N)C1=CNS1",
      "barrier": 31,
      "reaction_energy": -4,
      "error": 1,
      "type": "addition"
    },
    {
      "product": "C/C([NH-])=C(\\C)Cl.N#CC1=[S+]NC1",
      "barrier": 51,
      "reaction_energy": 39,
      "error": 2,
      "type": "hydrogen transfer between molecules"
    },
    {
      "product": "C/C(Cl)=C(\\C)NC(=N)C1=CNS1",
      "barrier": 57,
      "reaction_energy": -7,
      "error": 1,
      "type": "addition"
    },
    {
      "product": "C[C@@H](N)[C@](C)(Cl)N1C=C(C#N)S1",
      "barrier": 58,
      "reaction_energy": -15,
      "error": 1,
      "type": "addition"
    }
  ]
}

{
  "reactant": "C#CC1(N=C)OCCC1=N",
  "reactions_kcal_mol": [
    {
      "product": "C#C/C(=N/C)C(=N)CC=O",
      "barrier": 47,
      "reaction_energy": -1,
      "error": 1
    },
    {
      "product": "C#C/C(=[NH+]/[CH2-])OCCC#N",
      "barrier": 51,
      "reaction_energy": 22,
      "error": 1
    },
    {
      "product": "C=C=C(N=C)C(=N)CC=O",
      "barrier": 51,
      "reaction_energy": -8,
      "error": 1
    },
    {
      "product": "N=C1CCOC2=CCN=C12",
      "barrier": 72,
      "reaction_energy": -49,
      "error": 2
    },
    {
      "product": "C#CC1(N=C)OCC=C1N",
      "barrier": 75,
      "reaction_energy": 0,
      "error": 1,
      "type": "[1,3] hydrogen shift"
    },
    {
      "product": "C#CC12NCN=C1CCO2",
      "barrier": 83,
      "reaction_energy": -9,
      "error": 1
    }
  ]
}

{
  "reactant": "C[C@@]1(F)S[SiH2]CC[C@@H]1F",
  "reactions_kcal_mol": [
    {
      "product": "CC1(F)C=CC[SiH2]S1.F",
      "barrier": 63,
      "reaction_energy": 17,
      "error": 1,
      "type": "loss of hydrogen fluoride"
    },
    {
      "product": "C=C1S[SiH2]CCC1F.F",
      "barrier": 64,
      "reaction_energy": 15,
      "error": 1,
      "type": "loss of hydrogen fluoride"
    },
    {
      "product": "C=C(F)C(F)CC[SiH2]S",
      "barrier": 72,
      "reaction_energy": 20,
      "error": 1
    },
    {
      "product": "CC1(C(F)F)CC[SiH2]S1",
      "barrier": 95,
      "reaction_energy": -3,
      "error": 1
    },
    {
      "product": "F[C@@H]1CS[SiH2]CC[C@@H]1F",
      "barrier": 96,
      "reaction_energy": 7,
      "error": 1
    }
  ]
}

{
  "reactant": "C[Si@@]1(F)[C@H](F)[C@H]1P",
  "reactions_kcal_mol": [
    {
      "product": "C[Si](F)(F)/C=C\\P",
      "barrier": 28,
      "reaction_energy": -74,
      "error": 1
    },
    {
      "product": "C[Si@H](F)[C@H](F)C=P",
      "barrier": 34,
      "reaction_energy": -13,
      "error": 1
    },
    {
      "product": "C[Si](F)(C=P)CF",
      "barrier": 38,
      "reaction_energy": -22,
      "error": 2
    },
    {
      "product": "C[Si]1(F)C=C1P.F",
      "barrier": 58,
      "reaction_energy": 3,
      "error": 1,
      "type": "loss of hydrogen fluoride"
    },
    {
      "product": "C[Si]1(F)C=C1F.P",
      "barrier": 70,
      "reaction_energy": 21,
      "error": 1
    }
  ]
}

{
  "reactant": "C=C1CC(C)S/C1=N/C",
  "reactions_kcal_mol": [
    {
      "product": "C=NC1=C(C)CC(C)S1",
      "barrier": 37,
      "reaction_energy": -3,
      "error": 1,
      "type": "[1,5] hydrogen shift"
    }
  ]
}

{
  "reactant": "N#COC#CC=N",
  "reactions_kcal_mol": [
    {
      "product": "N#CC(=C=O)C=N",
      "barrier": 55,
      "reaction_energy": -63,
      "error": 1,
      "type": "[1,3] shift of a group"
    },
    {
      "product": "C#COC#N.C#N",
      "barrier": 90,
      "reaction_energy": 10,
      "error": 1,
      "type": "loss of hydrogen cyanide"
    }
  ]
}

{
  "reactant": "N[C@@H]1O[C@H]2C=C(O2)C1=O",
  "reactions_kcal_mol": [
    {
      "product": "NC1OC=CC(=O)C1=O",
      "barrier": 17,
      "reaction_energy": -69,
      "error": 1,
      "type": "ring opening"
    },
    {
      "product": "[NH2+]=C1OC2CC(=C1[O-])O2",
      "barrier": 41,
      "reaction_energy": -3,
      "error": 2,
      "type": "hydrogen shift"
    }
  ]
}

{
  "reactant": "CC(=S)CC(N)(N)NN",
  "reactions_kcal_mol": [
    {
      "product": "C/C([S-])=C/C(N)([NH3+])NN",
      "barrier": 45,
      "reaction_energy": 8,
      "error": 1,
      "type": "[1,3] hydrogen shift"
    },
    {
      "product": "CC(=S)CC(=N)NN.N",
      "barrier": 53,
      "reaction_energy": 5,
      "error": 1,
      "type": "loss of ammonia"
    },
    {
      "product": "CC(=S)C/C(N)=N/N.N",
      "barrier": 55,
      "reaction_energy": -1,
      "error": 1,
      "type": "loss of ammonia"
    }
  ]
}

{
  "reactant": "CCC(/C=C/Cl)SC(C)(C)N",
  "reactions_kcal_mol": [
    {
      "product": "CC[C@@H]1C[C@@H](Cl)NC(C)(C)S1",
      "barrier": 59,
      "reaction_energy": -19,
      "error": 1
    },
    {
      "product": "CC.CC(C)(N)SC=C=CCl",
      "barrier": 129,
      "reaction_energy": 36,
      "error": 1,
      "type": "loss of ethane"
    }
  ]
}

{
  "reactant": "C=CO/C(N)=C\\C(C)(O)CN",
  "reactions_kcal_mol": [
    {
      "product": "CC(O)(C=C=N)CN.CC=O",
      "barrier": 44,
      "reaction_energy": 11,
      "error": 1,
      "type": "loss of acetaldehyde"
    },
    {
      "product": "C=COC(=N)CC(C)(O)CN",
      "barrier": 56,
      "reaction_energy": -14,
      "error": 1,
      "type": "[1,3] hydrogen shift"
    },
    {
      "product": "C=CO/C(N)=C\\C(=C)CN.O",
      "barrier": 66,
      "reaction_energy": 13,
      "error": 1,
      "type": "loss of water"
    },
    {
      "product": "C=COC(N)=C=C(C)CN.O",
      "barrier": 73,
      "reaction_energy": 30,
      "error": 1,
      "type": "loss of water"
    },
    {
      "product": "C.C=CO/C(N)=C\\C(=O)CN",
      "barrier": 85,
      "reaction_energy": 4,
      "error": 1,
      "type": "loss of methane"
    }
  ]
}

{
  "reactant": "CS[C@@H](C)[C@H](C)[C@H](C)O",
  "reactions_kcal_mol": [
    {
      "product": "C=C[C@@H](C)[C@H](C)SC.O",
      "barrier": 69,
      "reaction_energy": 14,
      "error": 1,
      "type": "loss of water"
    },
    {
      "product": "C=C[C@H](C)[C@H](C)O.CS",
      "barrier": 70,
      "reaction_energy": 24,
      "error": 1,
      "type": "loss of methanethiol"
    },
    {
      "product": "C/C=C(/C)C(C)SC.O",
      "barrier": 72,
      "reaction_energy": 10,
      "error": 1,
      "type": "loss of water"
    }
  ]
}

{
  "reactant": "B/C(C)=N\\NC",
  "reactions_kcal_mol": [
    {
      "product": "[BH3-]CC#[N+]NC",
      "barrier": 42,
      "reaction_energy": 34,
      "error": 1
    },
    {
      "product": "BC(=C)NNC",
      "barrier": 63,
      "reaction_energy": 6,
      "error": 1,
      "type": "[1,3] hydrogen shift"
    }
  ]
}